Isomers, calculated energies in kJ/mol (electronic energies, gas phase; best shapes found; ±3 kJ/mol)

| isomer | energy |
|---|---|
| C=NCC(S)C(C)(C)O | 0 |
| CN1CC(S)C(C)(C)O1 | 104 |
| C=C(C)C(S)CN(C)O | 160 |

---

| isomer | energy |
|---|---|
| C[C@@H]1[C@@H]2CCN(S2)SN1C | 0 |
| CC1C2CCN=S2SN1C | 37 |
| C=CC1CCN(SNC)S1 | 39 |
| CC1=CCCN(S)SN1C | 41 |
| CC1C=CCN(S)SN1C | 69 |
| CC1C2CC[N+]([S-])(S2)N1C | 118 |

---

| isomer | energy |
|---|---|
| C/C=C1\N(N)CCC1(C)N | 0 |
| C/C=C1\N(N)[C@@H](C)[C@@]1(C)N | 62 |
| C=CC(C)(N)/C(=C/C)NN | 76 |
| C=CC(C)(N)/C(CC)=[NH+]/[NH-] | 106 |

---

| isomer | energy |
|---|---|
| CCC1(C)C(C)=CN=C1O | 0 |
| CCC1=C(O)N=CC1(C)C | 33 |
| CC[C@@]12C[C@]1(C)CN=C2O | 34 |
| CC1(C)CN=C(O)C12CC2 | 39 |
| CCC1=C([O-])[NH+]=CC1(C)C | 110 |